Computed barriers for different R in [R]C=C=C with ethanol (addition) (electronic energies, gas phase; relative to separate molecules; closed-shell steps only; lowest routes found)

R = tert-butyl: C=C=CC(C)(C)C.CCO → CCOC/C=C\C(C)(C)C

barrier, kJ/mol
C=C=CCO.CCO → CCOC/C=C\CO: 223 ± 2
C=C=C.CCO → C=CCOCC: 226 ± 1
C=C=CCN.CCO → CCOC/C=C\CN: 229 ± 2
C=C=CC(C)(C)C.CCO → CCOC/C=C\C(C)(C)C: 234 ± 2
C=C=CB(O)O.CCO → CCOC/C=C\B(O)O: 240 ± 3